Lowest calculated barriers found (gas phase, no zero-point energy; reactants and products apart; closed-shell steps only)

**C=CC/C(Cl)=N/CC**
- C=CC=C=NCC.Cl: ΔE = 111 ± 2 kJ/mol, barrier 154 ± 2 kJ/mol  (loss of hydrogen chloride)
- C/C=N/[C@]1(Cl)C[C@@H]1C: ΔE = 29 ± 2 kJ/mol, barrier 238 ± 2 kJ/mol
- C/C=N\[C@]1(Cl)C[C@@H]1C: ΔE = 56 ± 2 kJ/mol, barrier 251 ± 2 kJ/mol
- CC[NH+]1C=CC[C-]1Cl: ΔE = 214 ± 2 kJ/mol, barrier 303 ± 2 kJ/mol
- C=CC(Cl)/C=N\CC: ΔE = 46 ± 2 kJ/mol, barrier 338 ± 2 kJ/mol

**C=C1CNNS1.OC=C=C(Cl)Cl**
- OC(C=C(Cl)Cl)CC1=CNNS1: ΔE = -164 ± 4 kJ/mol, barrier 116 ± 4 kJ/mol  (addition)

**O=COC1(S)CC1**
- O=CO.S=C1CC1: ΔE = 91 ± 2 kJ/mol, barrier 135 ± 2 kJ/mol  (loss of formic acid)
- O=CO.SC1=CC1: ΔE = 156 ± 2 kJ/mol, barrier 249 ± 2 kJ/mol  (loss of formic acid)
- CCC(=S)OC=O: ΔE = -47 ± 2 kJ/mol, barrier 255 ± 2 kJ/mol
- O=CCCC(=O)S: ΔE = -78 ± 2 kJ/mol, barrier 263 ± 2 kJ/mol
- OC1(S)CC1.[C-]#[O+]: ΔE = 41 ± 2 kJ/mol, barrier 283 ± 2 kJ/mol  (loss of carbon monoxide)

**COC(=O)C/N=C(\CC(C)C)OC**
- CO[C@H]1C=N[C@](CC(C)C)(OC)O1: ΔE = 72 ± 4 kJ/mol, barrier 305 ± 4 kJ/mol
- CO/C([O-])=C/[NH+]=C(\CC(C)C)OC: ΔE = 109 ± 4 kJ/mol, barrier 308 ± 4 kJ/mol  ([1,2] hydrogen shift)
- C=O.COC(=O)CN[C]CC(C)C: ΔE = 247 ± 4 kJ/mol, barrier 365 ± 4 kJ/mol  (loss of formaldehyde)
- C=C(/N=C\C(=O)OC)OC.CCC: ΔE = 158 ± 4 kJ/mol, barrier 378 ± 9 kJ/mol
- CO.[C-]#[O+].[CH]/N=C(\CC(C)C)OC: ΔE = 338 ± 4 kJ/mol, barrier 441 ± 4 kJ/mol

**N/C(=C/O)CBr.SC1=NC12CO2**
- N[C@H](CBr)[C@@H](O)N1C(=S)[C@@]12CO2: ΔE = -111 ± 4 kJ/mol, barrier 82 ± 4 kJ/mol  (addition)

**C[C@H](CCO)[C@H](O)F**
- CC(C=O)CCO.F: ΔE = 53 ± 2 kJ/mol, barrier 191 ± 2 kJ/mol  (loss of hydrogen fluoride)
- CCCCO.O=CF: ΔE = 52 ± 2 kJ/mol, barrier 387 ± 2 kJ/mol
- C=O.CC(C)C(O)F: ΔE = 84 ± 2 kJ/mol, barrier 400 ± 2 kJ/mol  (loss of formaldehyde)